Calculated relative energies of isomers, kJ/mol (gas phase, no zero-point energy; best shapes found; ±3 kJ/mol)

isomer,energy
CNC1CN(C)C=N1,0
C/N=C/CN(C)C=N,35
CN/C=C/N(C)C=N,43
CNCC1N=CN1C,122

isomer,energy
CCNC(C)C1=CCSCN1,0
C=N/C(=C\CS)C(C)NCC,84
CCNC(C)[C-]1CCSC=[NH+]1,109
CCNC(C)C#CCSCN,144
C=C/C(=[NH+]\C[S-])C(C)NCC,158